Hydrogen transfer between molecules, calculated (gas phase, no zero-point energy; relative to separate molecules; products in contact)

reaction energy, barrier in eV
CSCCC=O.N=NC1=CCN1 → C=[S+]CCC=O.N[N-]C1=CCN1: 1.67 ± 0.09, 2.15 ± 0.09
BOC(=S)CF.FC1=NNCO1 → BOC([S-])CF.FC1=[O+]CN=N1: 1.53 ± 0.10, 1.68 ± 0.09
COCCSC.S=C=C1NCO1 → C=[O+]CCSC.[S-]/C=C1\NCO1: 0.48 ± 0.09, 1.17 ± 0.09
N#C/C=C/S.c1cc[nH]c1 → C1=CC[NH+]=C1.N#C/C=C/[S-]: 0.97 ± 0.03, 0.99 ± 0.03
Cl.N#C/C=C\[N+](=O)[O-] → N#C/C=C\[N+](=O)O.[Cl-]: 1.28 ± 0.03, 1.35 ± 0.02